Ring closure (ring of 5), calculated reaction energy (gas phase, electronic energies; closed-shell steps only; from a machine-learned potential)

reaction energy in kcal/mol
- N/C=N\C1=C(Cl)C(Cl)=C(N)C1 → N[C@H]1N=C2C[C@@]1(N)C(Cl)=C2Cl: 96.8 ± 2.1
- C#CN(C)C1=CCC1C → C[C@H]1C[C@@H]2C=[C-][N+](C)=C12: 16.6 ± 0.6
- CC(=[OH+])CC/C(=N\O)C1CO1 → C[C-]1CC[C@](N=[OH+])([C@H]2CO2)[OH+]1: 75.0 ± 2.1
- CN(/C=C/C=O)CS(C)=O → CN1C[S+](C)OC1/C=C\[O-]: 51.9 ± 0.7
- C=C=C/C=C\N=O → C=C1C=CC=[N+]1[O-]: -34.0 ± 0.5